Easiest reactions found, calculated (gas phase, no zero-point energy; reactants and products apart; closed-shell steps only; from a machine-learned potential)

reactant: [BH3-][N+](C)(C)/C=C/c1ccc(N)cc1
product: BN(C)/C=C/c1ccc(N)cc1.C
barrier: 79.5 ± 0.9 kcal/mol
reaction energy: -22.1 ± 0.9 kcal/mol

reactant: C[C@@H]1C[C@@]1(F)C#CN=C=O
product: C=CCC(F)=C=CN=C=O
barrier: 53.6 ± 0.7 kcal/mol
reaction energy: -9.2 ± 0.7 kcal/mol

reactant: C[C@@H]1C[C@@]1(F)C#CN=C=O
product: CC1CC1=C=C=NC(=O)F
barrier: 67.3 ± 0.7 kcal/mol
reaction energy: 11.7 ± 0.7 kcal/mol

reactant: C[C@@H]1C[C@@]1(F)C#CN=C=O
product: CC1CC(=O)N=C=C=C1F
barrier: 70.2 ± 0.7 kcal/mol
reaction energy: 3.2 ± 0.7 kcal/mol

reactant: C[C@@H]1C[C@@]1(F)C#CN=C=O
product: CC1C=C1C#CN=C=O.F
barrier: 75.5 ± 0.7 kcal/mol
reaction energy: 31.8 ± 0.7 kcal/mol

reactant: C[C@@H]1C[C@@]1(F)C#CN=C=O
product: C=C(C)C(F)=C=CN=C=O
barrier: 84.9 ± 0.7 kcal/mol
reaction energy: -14.7 ± 0.7 kcal/mol

reactant: C[C@@H]1C[C@@]1(F)C#CN=C=O
product: C[C@@H]1[C@H]2C(=C=NC=O)[C@]12F
barrier: 85.0 ± 0.7 kcal/mol
reaction energy: 40.9 ± 0.7 kcal/mol

reactant: CBN(C)CC.C[C@@H]1[C@H]2COP12
product: C=CC(C)POB(C)N(C)CC
barrier: 24.1 ± 0.9 kcal/mol
reaction energy: -60.2 ± 0.8 kcal/mol

reactant: C[C@@]1(O)CCC[C@H](O)[C@@H]1O
product: CC1=CCC[C@H](O)[C@@H]1O.O
barrier: 70.3 ± 0.4 kcal/mol
reaction energy: 18.1 ± 0.4 kcal/mol

reactant: C[C@@]1(O)CCC[C@H](O)[C@@H]1O
product: C[C@@]1(O)CCC=C[C@@H]1O.O
barrier: 80.9 ± 0.4 kcal/mol
reaction energy: 16.9 ± 0.4 kcal/mol

reactant: C[C@@]1(O)CCC[C@H](O)[C@@H]1O
product: CCC[C@H](O)[C@H](O)C(C)=O
barrier: 96.6 ± 0.4 kcal/mol
reaction energy: 12.0 ± 0.4 kcal/mol

reactant: C[C@@]1(O)CCC[C@H](O)[C@@H]1O
product: CCC[C@@](C)(O)[C@@H](O)C=O
barrier: 98.0 ± 0.4 kcal/mol
reaction energy: 15.5 ± 0.4 kcal/mol

reactant: C[C@@]1(O)CCC[C@H](O)[C@@H]1O
product: CC(=O)CCCC(O)CO
barrier: 102.7 ± 0.4 kcal/mol
reaction energy: 15.1 ± 0.4 kcal/mol

reactant: C[C@@]1(O)CCC[C@H](O)[C@@H]1O
product: CC(O)(C=O)CCCCO
barrier: 105.7 ± 0.4 kcal/mol
reaction energy: 19.6 ± 0.4 kcal/mol

reactant: C[C@@]1(O)CCC[C@H](O)[C@@H]1O
product: CC(O)(CO)CCCC=O
barrier: 112.1 ± 0.4 kcal/mol
reaction energy: 18.1 ± 0.4 kcal/mol

reactant: C=C(/N=C/C)OCN
product: CC1CC(OCN)=N1
barrier: 34.3 ± 0.6 kcal/mol
reaction energy: -2.1 ± 0.6 kcal/mol

reactant: C=C(/N=C/C)OCN
product: C/C=N/C(C)=O.C=N
barrier: 35.0 ± 0.6 kcal/mol
reaction energy: 3.5 ± 0.6 kcal/mol

reactant: C=C(/N=C/C)OCN
product: C=C=NCC.NC=O
barrier: 55.1 ± 0.6 kcal/mol
reaction energy: 6.8 ± 0.6 kcal/mol

reactant: C=C(/N=C/C)OCN
product: C=C/N=C(\C)OCN
barrier: 59.6 ± 0.6 kcal/mol
reaction energy: -7.0 ± 0.6 kcal/mol

reactant: C=C(/N=C/C)OCN
product: C=CNC(=C)OCN
barrier: 68.9 ± 0.6 kcal/mol
reaction energy: 4.7 ± 0.6 kcal/mol

reactant: C=C(Cl)OCC.CSC(=S)S
product: CCOC(C)(Cl)SC(=S)SC
barrier: 16.6 ± 0.8 kcal/mol
reaction energy: -23.8 ± 0.8 kcal/mol

reactant: C=C(Cl)OCC.CSC(=S)S
product: CCOC(Cl)CSC(=S)SC
barrier: 30.2 ± 0.8 kcal/mol
reaction energy: -26.6 ± 0.8 kcal/mol

reactant: C=C(Cl)OCC.CSC(=S)S
product: CCOC(S)(Cl)CC(=S)SC
barrier: 35.9 ± 0.8 kcal/mol
reaction energy: -21.4 ± 0.8 kcal/mol

reactant: CC(C)OC(N)C=N
product: CC(C)=O.N/C=C/N
barrier: 46.4 ± 0.6 kcal/mol
reaction energy: 7.2 ± 0.6 kcal/mol

reactant: CC(C)OC(N)C=N
product: CC(C)O.N=CC=N
barrier: 53.0 ± 0.6 kcal/mol
reaction energy: 15.6 ± 0.6 kcal/mol

reactant: CC(C)OC(N)C=N
product: CC(C)OC([NH3+])[C-]=N
barrier: 67.7 ± 0.6 kcal/mol
reaction energy: 65.8 ± 0.6 kcal/mol

reactant: CC(C)OC(N)C=N
product: C=CC.N=CC(N)O
barrier: 69.1 ± 0.6 kcal/mol
reaction energy: 18.6 ± 0.6 kcal/mol

reactant: CC(C)OC(N)C=N
product: CC(C)OC=N.[C-]#[NH+].[H][H]
barrier: 93.4 ± 0.6 kcal/mol
reaction energy: 45.7 ± 0.6 kcal/mol

reactant: CC(C)OC(N)C=N
product: C#N.CC(C)OCN
barrier: 98.4 ± 2.1 kcal/mol
reaction energy: 10.0 ± 0.6 kcal/mol

reactant: CC1(Cl)N=C1N.CO/C=C1/[C]O1
product: CO/C=C1\O[C@@]12N=C(N)[C@@]2(C)Cl
barrier: 32.0 ± 0.8 kcal/mol
reaction energy: -81.8 ± 0.8 kcal/mol